Addition: 15 computed examples (gas phase, no zero-point energy; relative to separate molecules; closed-shell steps only; from a machine-learned potential, ±0.8 kcal/mol)

(barrier, reaction energy; kcal/mol)
- C1C[C@@H]2NN[C@H]12.FC1=C[C]OC1 → FC1=C[C@H](N2N[C@H]3CC[C@H]32)OC1: 16, -64
- CC1(F)C=N1.SC1=C(Cl)SC1 → C[C@]1(F)N[C@@H]1[C@]1(Cl)SCC1=S: 14, -34
- CCPO.Fc1cc[nH]c1 → C[C@H](PO)[C@H]1C=C(F)CN1: 62, 1
- FC1=CC(Cl)O1.OC1=COCC1 → O=C1CCO[C@H]1[C@@]1(F)C[C@@H](Cl)O1: 16, -56
- C=C=C(O)ON.NCP → C=CC(O)(ON)PCN: 26, -46
- N=C(N)C=C=O.PC1(Cl)CCN1 → NC(N)=CC(=O)[C@H]1CN[C@]1(P)Cl: 40, -33
- CSc1nc(Br)co1.S=C1CCNS1 → CSC1=N[C@H](Br)[C@@H](N2CCC(=S)S2)O1: 52, -18
- C#CC(C)=O.C/C=C1/NC1F → C=C(C(C)=O)[C@H](C)C1=N[C@H]1F: 22, -52
- NCP.S=C=NC1CN1 → NCPS/C=N/C1CN1: 50, -18
- CC(N)C=S.[SiH3]CC1=CN1 → C[C@H](N)[C@@H](S)[C@@H]1N/C1=C\[SiH3]: 13, -56
- C=C=CN(C)S.C[C@H](F)[C@H](O)Br → C/C(=C\N(C)S)O[C@H](Br)[C@H](C)F: 51, -26
- FC1=CC(Cl)O1.OC1=COCC1 → O=C1CCO[C@H]1[C@@H]1[C@@H](Cl)O[C@H]1F: 31, -52
- C/C=N/NC=O.C=C=CC → C=CC(=C)C(O)N/N=C/C: 45, -13
- C1=CC2=C(CC2)O1.CCN=C1CC1 → C1=C2CCC2(CCN=C2CC2)OC1: 65, -18
- C=CCSC=S.C=NC1NC1=C → C=N[C@H]1N=C1C[C@H](C)CSC=S: 27, -34